Isomers, calculated energies in kcal/mol (gas phase, no zero-point energy; best shapes found; machine-learned potential)

| isomer | energy |
|---|---|
| CC1=C(CO)[C@H](C)C[C@@H]1C | 0.0 |
| C/C=C(\C)C(CO)=C(C)C | 18.2 ± 0.4 |
| C=C(C)/C(CO)=C(/C)CC | 19.9 ± 0.4 |
| C=C/C(C)=C(\CO)C(C)C | 20.3 ± 0.4 |
| CC1=C(CO)C(C)(C)C1C | 21.2 ± 0.5 |
| C/C=C(\C)C1(C(C)C)CO1 | 27.9 ± 0.4 |

| isomer | energy |
|---|---|
| CCC(CS)C(=S)C(C)C | 0.0 |
| CC[C@H]1CS[C@]1(S)C(C)C | 1.0 ± 0.7 |
| CCC1CS[SH+][C-]1C(C)C | 33.4 ± 0.7 |

| isomer | energy |
|---|---|
| C1C[C@H]2CO[C@@H](C1)C2 | 0.0 |
| C[C@H]1CCC[C@H]1C=O | 2.2 ± 0.3 |
| C1C[C@H]2COC[C@H]2C1 | 2.9 ± 0.3 |
| C=C1CCCC1CO | 11.5 ± 0.3 |

| isomer | energy |
|---|---|
| C=C=C1SC1=O | 0.0 |
| C=C=C1OC1=S | 24.2 ± 0.4 |
| C=C=C([O-])C#[S+] | 34.9 ± 0.5 |

| isomer | energy |
|---|---|
| N#SOC1CC1 | 0.0 |
| O=NSC1CC1 | 8.4 ± 0.4 |
| S=NOC1CC1 | 22.4 ± 0.4 |

| isomer | energy |
|---|---|
| C/N=C(/C(C)=O)C(C)OC | 0.0 |
| C/C=C(\C(C)=O)N(C)OC | 34.9 ± 0.7 |
| C=C/C(=C(/C)O)N(C)OC | 44.8 ± 0.7 |